Calculated reactions, lowest barriers found (gas phase, electronic energies; products apart; closed-shell steps only)

CC/C(=N\CCl)OC

| product | barrier (kJ/mol) | reaction energy (kJ/mol) | kind |
|---|---|---|---|
| C=NC(Cl)(CC)OC | 148 ± 2 | +36 ± 2 | [1,3] shift of a group |
| C.C=C(/N=C\Cl)OC | 370 ± 2 | +119 ± 2 | loss of methane |
| C.C=C(/N=C/Cl)OC | 370 ± 2 | +128 ± 2 | loss of methane |
| C=NC(=C)OC.CCl | 409 ± 2 | +142 ± 2 | loss of chloromethane |
| COC1(NCCl)CC1 | 412 ± 2 | +90 ± 2 |  |

CO/C(CCN)=N\Cc1ccccc1

| product | barrier (kJ/mol) | reaction energy (kJ/mol) | kind |
|---|---|---|---|
| C=O.NCC/C=N/Cc1ccccc1 | 348 ± 4 | +90 ± 4 | loss of formaldehyde |

C/N=C(\COC)OC

| product | barrier (kJ/mol) | reaction energy (kJ/mol) | kind |
|---|---|---|---|
| COCC(=O)N(C)C | 235 ± 2 | -75 ± 2 | [1,3] shift of a group |
| C=C(NC)OC.C=O | 267 ± 2 | +75 ± 2 | loss of formaldehyde |
| CNC1(COC)CO1 | 323 ± 9 | +64 ± 2 |  |
| C=NC(=C)OC.CO | 334 ± 2 | +87 ± 2 | loss of methanol |
| C.CN1COCC1=O | 397 ± 2 | -92 ± 2 | loss of methane |